Computed reactions, easiest found (gas phase, no zero-point energy; products apart, ions in contact; ±1.8 kJ/mol)

{
 "reactant": "C=C(O)C(N)Br",
 "reactions_kj_mol": [
  {
   "product": "C=C(O)C=[NH2+].[Br-]",
   "reaction_energy": 13,
   "barrier": 54,
   "type": "dissociation"
  },
  {
   "product": "N[C@@H]1C[C@@]1(O)Br",
   "reaction_energy": 67,
   "barrier": 165
  },
  {
   "product": "Br.CC(=O)C=N",
   "reaction_energy": 34,
   "barrier": 187,
   "type": "loss of hydrogen bromide"
  },
  {
   "product": "CC(=O)C(N)Br",
   "reaction_energy": -53,
   "barrier": 249,
   "type": "[1,3] hydrogen shift"
  }
 ]
}